[1,5] shift of a group: 12 computed examples (gas phase, electronic energies; closed-shell steps only)

barrier, reaction energy in kcal/mol
C/C(C=O)=C/NP → C/C(C=N)=C/OP: 54 ± 1, +11 ± 1
CCC(=S)OCOCl → CC/C(OC[O-])=[S+]/Cl: 47 ± 2, +33 ± 2
CC#C/C(CC)=N\CCl → C=NC(=C=C(C)Cl)CC: 38 ± 1, +5 ± 1
Fc1nccn1Br → FC1(Br)N=CC=N1: 27 ± 1, -7 ± 1
CC1=CC=NC1C → Cc1ccn(C)c1: 56 ± 1, -6 ± 1
CC1(N)C=CC1=C=O → CC1=CC=C1C(N)=O: 54 ± 1, +7 ± 1
C=N/C(C=C=O)=C(/N)CSC → C=C(N)/C(C=C=O)=N\CSC: 41 ± 1, -1 ± 1
C=NC(C)(N)/C=C/C#CCl → C=N/C(C)=C\C=C=C(N)Cl: 84 ± 1, -10 ± 1
C=NC#CC(=O)NC → CNCN=C=C=C=O: 60 ± 1, -1 ± 1
C=C/C(C)=C/C(O)Cl → CC(=C/CCl)/C=C/O: 42 ± 1, -1 ± 1
C[SiH2]/N=C(/F)C=C=C(C)C → CC(C)=C(C)/C=C(/F)N=[SiH2]: 52 ± 1, +22 ± 1
C=N/C=C/C1(C)CP1 → CC1=CC=NCPC1: 42 ± 2, -18 ± 1